Calculated reactions, lowest barriers found (gas phase, no zero-point energy; products apart; closed-shell steps only; from a machine-learned potential)

reaction, barrier, reaction energy (kJ/mol)
C=C=C(CC)SNO>>C=C/C(CC)=[S+]\N[O-],114 ± 2,+41 ± 9
C=C=C(CC)SNO>>CC#CCC.ON=S,130 ± 2,+65 ± 2
C=C=C(CC)SNO>>C=C(O)[C-](CC)[S+]=N,208 ± 3,-173 ± 2
C=C=C(CC)SNO>>C=C=C(S)CC.N=O,237 ± 3,+96 ± 9
COC(=O)C1CCC=C1CO>>COC=O.OCC1=CCC=C1,273 ± 2,+110 ± 2
COC(=O)C1CCC=C1CO>>C=O.O[C]C1CCC=C1CO,459 ± 2,+375 ± 2
[O-]/[O+]=C/C(F)F>>FC(F)C1OO1,77 ± 2,-132 ± 2
COCN([SiH3])C=S>>C=NC=S.CO[SiH3],152 ± 2,+77 ± 2
COCN([SiH3])C=S>>COCN=C=S.[SiH4],286 ± 2,+132 ± 2
COCN([SiH3])C=S>>C=N[SiH3].COC=S,313 ± 2,+110 ± 2
COCN([SiH3])C=S>>C=O.CS/C=N/[SiH3],319 ± 2,+77 ± 2
COCN([SiH3])C=S>>S=CN1COC[SiH2]1.[H][H],328 ± 2,+65 ± 2
COCN([SiH3])C=S>>[SiH3]N1COCC1S,329 ± 2,+4 ± 2